Calculated reactions, lowest barriers found (gas phase, no zero-point energy; from a machine-learned potential)

# BrC1CS1
* S=CCBr, activation energy 1.92 ± 0.01 eV, ΔE -0.02 ± 0.01 eV
* Br[S+]1[CH-]C1, activation energy 2.30 ± 0.09 eV, ΔE 1.55 ± 0.01 eV  ([1,2] shift of a group)